Hydrogen shift, calculated barrier and reaction energy (gas phase, no zero-point energy; closed-shell steps only; machine-learned potential)

(barrier, reaction energy; kcal/mol)
- C=C1BCCNC1 → C=C1[BH2-]CC=[NH+]C1: 24 ± 1, 16 ± 1
- N=C1CC=C(C(=O)F)S1 → N=C1C=C/C(=C(/[O-])F)[SH+]1: 60 ± 1, 39 ± 1
- CCC[SiH2][C@@]1(C)C[C@H](C)O1 → CCC[SiH2][C@@]1(C)[CH-][C@H](C)[OH+]1: 89 ± 1, 85 ± 1
- C=C1CNC=C1C(=N)NOC → C=C1C=[NH+]C/C1=C(\[NH-])NOC: 100 ± 2, 36 ± 2
- C=C1C[C@@H](CC)[C@H](O)CN1 → C=C1[CH-][C@@H](CC)[C@H](O)C[NH2+]1: 76 ± 1, 56 ± 1
- FC1(OCBr)CCNC1 → FC1(OCBr)[CH-]C[NH2+]C1: 69 ± 1, 60 ± 1
- C/C=C1\CSCCC1=S → C/C=C1\C[SH+]CC=C1[S-]: 63 ± 1, 56 ± 1
- CC1=NCOB1N → CC1=NC=[O+][BH-]1N: 89 ± 1, 40 ± 1
- C[C@@]12[SiH2][C@@]1(C)S2 → CC12[SiH-]C1(C)[SH+]2: 42 ± 1, 38 ± 1
- C[C@@H]1C(=S)N(C)C[C@@H]1C → CC1=C([S-])[NH+](C)CC1C: 81 ± 1, 30 ± 1
- C=C1BCCNC1 → C=C1[BH-]=CC[NH2+]C1: 45 ± 1, 28 ± 1